Calculated barriers (gas phase, no zero-point energy; machine-learned potential)

From C=CC(C)(/N=C(/C)S)OC
- C=C/C(C)=N\C(C)=S.CO: barrier 72 ± 3 kJ/mol  (loss of methanol)
- C=C/C(C)=N/C(C)=S.CO: barrier 81 ± 3 kJ/mol  (loss of methanol)
- C/C=C(C)/N=C(/C)S.C=O: barrier 187 ± 3 kJ/mol  (loss of formaldehyde)
- CO[C@@]1(C)N=C(C)S[C@@H]1C: barrier 187 ± 3 kJ/mol
- C=C.CO/C(C)=N\C(C)=S: barrier 197 ± 3 kJ/mol  (loss of ethylene)
- COC1(C)CCSC(C)=N1: barrier 236 ± 9 kJ/mol
- C=CC(C)(NC(=C)S)OC: barrier 275 ± 3 kJ/mol  ([1,3] hydrogen shift)
From N=C(Cl)/C(F)=N\CN
- N/C=N\C(F)=C(/N)Cl: barrier 187 ± 2 kJ/mol  ([1,5] hydrogen shift)
From CCC1CCC(=O)N1
- CCC1CCC(O)=N1: barrier 215 ± 2 kJ/mol  ([1,3] hydrogen shift)
- C/C=C/CCC(N)=O: barrier 360 ± 2 kJ/mol
- CC/C=C/CC(=N)O: barrier 402 ± 3 kJ/mol
- CCC(CC)N=C=O: barrier 425 ± 2 kJ/mol
- CC.O=C1CCC=N1: barrier 438 ± 2 kJ/mol  (loss of ethane)
- CC/C=N/C(=O)CC: barrier 465 ± 2 kJ/mol
- C.O=C1CCCC=N1: barrier 490 ± 2 kJ/mol  (loss of methane)
From C=C(CC)C(C)(OC[SiH3])SC
- C=S.CC/C(C)=C(\C)OC[SiH3]: barrier 171 ± 3 kJ/mol
- C=C(CC)C(=C)OC[SiH3].CS: barrier 247 ± 3 kJ/mol  (loss of methanethiol)
From CC1CCC(=O)N1
- CC1CCC(O)=N1: barrier 216 ± 2 kJ/mol  ([1,3] hydrogen shift)
- C=CCCC(=N)O: barrier 322 ± 2 kJ/mol
- CC1CC=C(O)N1: barrier 325 ± 2 kJ/mol  ([1,3] hydrogen shift)
- CC(N)CC=C=O: barrier 349 ± 2 kJ/mol
- CC(=N)CCC=O: barrier 372 ± 2 kJ/mol
- C/C=C/CC(N)=O: barrier 380 ± 2 kJ/mol
- CCC(C)N=C=O: barrier 425 ± 2 kJ/mol
- C/C=N/C(=O)CC: barrier 467 ± 2 kJ/mol
- C/C=N\C(=O)CC: barrier 469 ± 2 kJ/mol
- C[C@@H]1N[C@]2(O)C[C@H]12: barrier 506 ± 2 kJ/mol
From NO[C@@H](N=S)C1=C[C@H]1N
- NO[C@H]1N(S)[C@@]12C=C2N: barrier 108 ± 9 kJ/mol
- NO[C@H]1NSN[C@@H]2C=C12: barrier 140 ± 9 kJ/mol
- NO/C(=[NH+]/[S-])C1=CC1N: barrier 175 ± 9 kJ/mol  ([1,2] hydrogen shift)
- NOC1=NS[C@H]2[C@@H](N)[C@@H]12: barrier 195 ± 9 kJ/mol
- NO/C(=N/S)C1=CC1N: barrier 202 ± 9 kJ/mol  ([1,3] hydrogen shift)